Addition: 6 computed examples (gas phase, no zero-point energy; relative to separate molecules; closed-shell steps only; ±0.8 kcal/mol)

reaction energy in kcal/mol
BC.NCC1=CC(=O)C=CC1=O | CB[C@@H]1C(=O)C=CC(=O)[C@H]1CN | -29
BC.O=C1C=CC(=O)C(O)=C1 | CBC1C(=O)C=CC(O)=C1O | -18
F.O=C1C=CC(=O)C(C2CC2)=C1 | O=C1C=CC(O)(F)C=C1C1CC1 | -1
C=COC.O=C1C=CC(=O)C(O)=C1 | COC(C)OC1=C=CC(=O)C(O)=C1 | 32
C=P.O=C1C=CC(=O)C(S)=C1 | CPSC1=CC(=O)C=CC1=O | -37
CNC.O=C1C=CC(=O)C(C(F)(F)F)=C1 | CN(C)C1(O)C=CC(=O)C(C(F)(F)F)=C1 | -10